Computed reactant, transition state and product (electronic energies, gas phase; machine-learned potential, ±0.3 kcal/mol)

C=[O+]CC1CCC1 → C=[O+]C1CCCC1

Start (Å)
C -1.03 0.37 0.58
O -1.38 1.69 -0.08
C -1.49 2.72 0.58
C 0.34 -0.03 0.13
C 0.54 -0.48 -1.34
C 1.42 -1.63 -0.82
C 0.76 -1.45 0.57
H -1.81 -0.28 0.22
H -1.12 0.54 1.66
H -1.37 2.71 1.67
H -1.71 3.63 0.04
H 1.07 0.71 0.44
H 0.98 0.24 -2.03
H -0.40 -0.85 -1.76
H 2.47 -1.36 -0.80
H 1.31 -2.60 -1.30
H -0.10 -2.11 0.69
H 1.39 -1.52 1.46

Saddle point (Å), 12.9 kcal/mol above the start
C -0.50 0.22 0.67
O -1.40 2.10 0.17
C -2.38 2.62 0.66
C 0.68 0.18 -0.06
C 0.77 -0.44 -1.45
C 1.40 -1.71 -0.85
C 0.94 -1.36 0.58
H -1.39 -0.28 0.30
H -0.47 0.49 1.72
H -2.96 2.14 1.46
H -2.71 3.60 0.31
H 1.49 0.81 0.27
H 1.37 0.12 -2.16
H -0.22 -0.61 -1.87
H 2.49 -1.68 -0.91
H 1.04 -2.66 -1.23
H 0.06 -1.92 0.90
H 1.67 -1.32 1.39

Product (Å), -22.1 kcal/mol from the start
C -0.42 -0.13 0.95
O -0.49 1.94 -0.56
C -1.57 2.27 -0.07
C 0.29 0.74 -0.06
C 0.59 -0.16 -1.24
C 0.93 -1.51 -0.57
C 0.50 -1.36 0.92
H -1.41 -0.41 0.58
H -0.51 0.31 1.94
H -2.01 1.73 0.76
H -2.05 3.14 -0.51
H 1.18 1.23 0.34
H 1.39 0.23 -1.87
H -0.31 -0.24 -1.85
H 1.99 -1.73 -0.65
H 0.39 -2.31 -1.06
H -0.00 -2.24 1.30
H 1.37 -1.18 1.55

Changing bonds at start, saddle and product (Å; atoms numbered as listed): C1–O2 1.52, 2.14, 2.56; C4–C7 1.55, 1.69, 2.32; C1–C7 2.56, 2.15, 1.54; O2–C4 2.44, 2.84, 1.52